Calculated relative energies of isomers, kJ/mol (gas phase, electronic energies; best shapes found; machine-learned potential)

C#CCC(=O)NCC=O < C#CCC(=O)N/C=C\O < C#C/C=C1\NCC(O)O1 < O=CCNC(=O)C1C=C1 < C#C/C=C(/O)NCC=O < C#C/C=C(/[O-])[NH2+]CC=O
0, 12 ± 3, 55 ± 3, 78 ± 3, 84 ± 3, 145 ± 3

CC(=S)[Si]1(O)CCCC1 < C=C(S)[Si]1(O)CCCC1 < C=CC[Si](C)(O)C(C)=S < CCCC[Si](=O)C(C)=S
0, 12 ± 3, 47 ± 3, 140 ± 3

CNC(=O)CCl < C/N=C(/O)CCl < COC(=N)CCl < CN/C(O)=C\Cl < C[NH2+]/C([O-])=C\Cl < [CH2-]/[NH+]=C(\O)CCl
0, 69 ± 2, 73 ± 2, 109 ± 2, 176 ± 2, 248 ± 2

N#CCCC(=O)NCCO < N#CCCC(=O)OCCN < N#CCC/C(O)=N/CCO < N#CCC/C(O)=N\CCO < N#CC/C=C(\[O-])[NH2+]CCO
0, 16 ± 3, 46 ± 3, 61 ± 3, 165 ± 3

CS(=O)(=O)CC(=O)NCc1ccncc1 < CS(=O)(O)=CC(=O)NCc1ccncc1 < C=S(=O)(O)CC(=O)NCc1ccncc1 < CS(=O)(=O)CC(=O)N1CC12C=CN=CC2
0, 174 ± 4, 186 ± 4, 217 ± 4

O=C(CCF)NCC(F)(F)F < O/C(CCF)=N/CC(F)(F)F < O/C(=C/CF)NCC(F)(F)F
0, 57 ± 3, 103 ± 3

C=C(C)c1cc(=O)[nH]c(=O)[nH]1 < C=C(C)c1cc(=O)[nH]c(O)n1 < C=C(C)C1=NC(=O)NC(=O)C1 < C=C(C)C1=CC(=O)[NH2+]C([O-])=N1 < CC1=C=CC(=O)NC(=N)OC1
0, 40 ± 3, 57 ± 3, 186 ± 3, 263 ± 3

CB1SCC1F < CB1SC1CF < CBS/C=C/F < C=BSCCF < CBC(F)C=S < C[B-]1=C(F)C[SH+]1 < C=[B-]1[SH+]CC1F
0, 18 ± 2, 47 ± 2, 121 ± 2, 142 ± 2, 177 ± 2, 207 ± 2

COC(=O)CC(=O)NCC(C)C < COC(=O)C/C(O)=N\CC(C)C < CO/C([O-])=C\C(=O)[NH2+]CC(C)C
0, 69 ± 4, 128 ± 4

N#CCNC(=O)CCl < N#CCOC(=N)CCl < N=C1CN/C(=C\Cl)O1 < N#CCN/C(O)=C\Cl < O=C(CCl)NC1C=N1 < N=C1CN1C(=O)CCl
0, 74 ± 2, 84 ± 2, 101 ± 2, 154 ± 2, 177 ± 2